Addition, calculated (gas phase, electronic energies; relative to separate molecules; closed-shell steps only)

(barrier, reaction energy; kcal/mol)
BO.C=[N+]=[N-]>>C=NNBO  11.1 ± 0.3  -57.7 ± 0.3
C=[N+]=[N-].C=[N+]=[N-]>>N#[N+]CCN=[N-]  23.7 ± 0.5  -9.9 ± 2.0
C=C(O)P(C)N.CNC(=O)P>>C=C(OC(O)(P)NC)P(C)N  24.5 ± 0.8  10.8 ± 0.8
C=C/N=N/N.CC1C=NO1>>C=CN(N=N)[C@@H]1NO[C@H]1C  25.0 ± 0.7  -7.6 ± 0.7
C=NC(=S)C=N.COC1SC1=O>>C=N/C([S-])=C/[NH2+]COC1SC1=O  42.0 ± 2.2  0.0 ± 0.8
C=[N+]=[N-].CP(C)C>>C=NNCP(C)C  55.9 ± 0.5  -11.7 ± 0.5